[1,3] hydrogen shift: 6 computed examples (electronic energies, gas phase; closed-shell steps only; from a machine-learned potential, ±0.03 eV)

(barrier, reaction energy; eV)
C=N[C@]1(S)C[C@@H](C)N1>>C=N[C@]1([S-])C[C@@H](C)[NH2+]1  1.14  0.45
CN1CC(Cl)CN1CF>>C[NH+]1CC(Cl)CN1[CH-]F  2.85  2.78
C=C(CC=O)C(Cl)C=N>>C=C(/C=C/O)C(Cl)C=N  2.88  0.24
C[C@H]1CSO[C@@H](C)C1=O>>CC1=C(O)C(C)OSC1  3.09  0.40
NN1CC/C1=N\CS>>[NH3+]N1[CH-]C/C1=N\CS  3.29  3.18
CC1(CC(N)=S)CCC1>>CC1(/C=C(\[NH3+])[S-])CCC1  3.51  1.71